Easiest reactions found, calculated (gas phase, no zero-point energy; reactants and products apart; closed-shell steps only; from a machine-learned potential)

reaction, barrier, reaction energy (kcal/mol)
NC(N)(O)O[SiH3] -> NC(N)=O.O[SiH3] | 21.6 ± 0.4 | -9.3 ± 0.4
NC(N)(O)O[SiH3] -> N.NC(=O)O[SiH3] | 36.5 ± 0.4 | -11.2 ± 0.4
C#C[C@H](O)[C@](C)(S)Br -> Br.C#CC(O)C(C)=S | 33.8 ± 0.6 | +16.4 ± 0.6
CC(=O)ONCc1ccc(F)cc1 -> CC(=O)O.N=Cc1ccc(F)cc1 | 58.1 ± 0.9 | -26.3 ± 0.9
CO[C@H](/N=C\N)[C@@H](O)CBr -> C=O.NC/N=C/C(O)CBr | 57.6 ± 0.7 | +22.9 ± 0.7
CO[C@H](/N=C\N)[C@@H](O)CBr -> CO/C=N/C=N.OCCBr | 63.0 ± 0.7 | +18.2 ± 0.7
CO[C@H](/N=C\N)[C@@H](O)CBr -> COC(/C=C/Br)/N=C\N.O | 73.6 ± 0.7 | +17.7 ± 0.7
CO[C@H](/N=C\N)[C@@H](O)CBr -> COC(=C\CBr)/N=C\N.O | 79.0 ± 0.7 | +9.3 ± 0.7
CO[C@H](/N=C\N)[C@@H](O)CBr -> CBr.COC(C=O)/N=C\N | 89.4 ± 0.7 | +16.9 ± 0.7
CC(=O)ONCCC(=O)O -> CC(=O)O.N=CCC(=O)O | 44.7 ± 0.7 | -23.4 ± 0.7
CC(=O)ONCCC(=O)O -> CC(=O)ON1CCC1(O)O | 60.5 ± 0.7 | +22.8 ± 0.7
CC(=O)ONCCC(=O)O -> C=C(O)ONCCC(=O)O | 76.8 ± 0.7 | +26.1 ± 0.7
CC(=O)ONCCC(=O)O -> CCNOC(C)=O.O=C=O | 77.4 ± 0.7 | -5.3 ± 0.7
CC(=O)ONCCC(=O)O -> C=C=O.O=C(O)CCNO | 80.0 ± 0.7 | +39.2 ± 0.7
C#CCC(C)O.C=C(Cl)CNC -> CNC[C@H](Cl)CC=C=C[C@H](C)O | 28.9 ± 0.8 | -28.4 ± 0.8